Easiest reactions found, calculated (electronic energies, gas phase; products apart; from a machine-learned potential, ±0.9 kcal/mol)

reaction, reaction energy, barrier (kcal/mol)
CC(=O)NC(O)/C=C\C(=O)CCO -> CC(=N)O.O=C/C=C\C(=O)CCO | 29.0 | 27.4
CC(=O)NC(O)/C=C\C(=O)CCO -> CC(=O)N[C@@H]1C=C[C@@](O)(CCO)O1 | -3.5 | 43.1
CC(=O)NC(O)/C=C\C(=O)CCO -> C.O=C=NC(O)/C=C\C(=O)CCO | 20.6 | 92.9
CC(=O)NC(O)/C=C\C(=O)CCO -> C=O.CC(=O)/C=C\C(O)NC(C)=O | 21.4 | 97.5